Substituent effects on [R]CC(=O)O with hydrazine (addition), calculated (gas phase, electronic energies; relative to separate molecules; lowest routes found)

R = ethynyl: C#CCC(=O)O.NN → C#CCC(O)(O)NN

barrier, kcal/mol
NCC(=O)O.NN → NCC(O)(O)NN: 30.7 ± 0.5
NN.O=C(O)Cc1ccc(Cl)cc1 → NNC(O)(O)Cc1ccc(Cl)cc1: 30.6 ± 0.9
COCCC(=O)O.NN → COCCC(O)(O)NN: 32.5 ± 0.6
CC(=O)O.NN → CC(O)(O)NN: 38.0 ± 0.4
NN.O=C(O)CCF → NNC(O)(O)CCF: 35.8 ± 0.6
CCCC(=O)O.NN → CCCC(O)(O)NN: 35.2 ± 0.6
C=CCC(=O)O.NN → C=CCC(O)(O)NN: 33.4 ± 0.6
NN.O=C(O)CC(F)F → NNC(O)(O)CC(F)F: 37.5 ± 0.6
C#CCC(=O)O.NN → C#CCC(O)(O)NN: 29.9 ± 0.6
NN.O=C(O)CC(F)(F)F → NNC(O)(O)CC(F)(F)F: 31.2 ± 0.7
NN.O=C(O)CBr → NNC(O)(O)CBr: 35.5 ± 0.5